Loss of acetone, calculated barrier and reaction energy (gas phase, electronic energies; products apart; closed-shell steps only; ±0.5 kcal/mol)

barrier, reaction energy in kcal/mol
C=CC=C=C(C)C(C)(C)O | C=CC=C=CC.CC(C)=O | 84 | 12
C[C@@H](P)[C@H](Cl)C(C)(C)O | CC(C)=O.CC(P)CCl | 93 | 9
CC(C)(O)CC#CCO | CC#CCO.CC(C)=O | 88 | 11
CC(C)(O)CC#CCO | C=C=CCO.CC(C)=O | 48 | 13